[1,2] hydrogen shift, calculated barrier and reaction energy (gas phase, electronic energies; closed-shell steps only; ±2 kJ/mol)

barrier, reaction energy in kJ/mol
CC1(C)C=NCS1 | CC1(C)[CH-][NH+]=CS1 | 297 | 149
CNP1NN1 | CNP1[N-][NH2+]1 | 203 | 83
C=NC(C)c1ccc(C)o1 | [CH2-]/[NH+]=C(/C)c1ccc(C)o1 | 275 | 95
CN1CC=CN=C1CN | CN1CCC#[N+][C-]1CN | 334 | 225
C=C1CCCOC1(C)C | C=C1CC[CH-][OH+]C1(C)C | 399 | 346
FC1CCB1C=S | FC1CC[BH-]1C#[S+] | 82 | 42